Calculated reactions, lowest barriers found (gas phase, electronic energies; relative to separate molecules; products apart, ions in contact)

Start: C#N.CC(=O)OCC(=O)F

| product | barrier (kJ/mol) | reaction energy (kJ/mol) | kind |
|---|---|---|---|
| CC(=O)O/C=C(/F)OC=N | 203 ± 3 | 87 ± 3 | addition |
| C[C@@]12OC=N[C@@](F)(CO1)O2 | 221 ± 3 | -1 ± 3 |  |

Start: C#N.O=C(F)Cc1cccs1

| product | barrier (kJ/mol) | reaction energy (kJ/mol) | kind |
|---|---|---|---|
| N=CC1C=CS/C1=C/C(=O)F | 154 ± 3 | 21 ± 3 | addition |
| N=CC1C=CS/C1=C\C(=O)F | 163 ± 3 | 15 ± 3 | addition |
| O=C(F)C[C@@]12C=C[C@@H](C=N1)S2 | 170 ± 3 | 73 ± 3 | [4+2] cycloaddition |
| N=CO/C(F)=C/c1cccs1 | 179 ± 3 | 55 ± 3 | addition |
| C=NC1C=CS/C1=C/C(=O)F | 195 ± 3 | 56 ± 3 | addition |
| O=C(Cc1cccs1)/N=C\F | 203 ± 3 | -12 ± 3 |  |
| N#CC1(CC(=O)F)C=CCS1 | 215 ± 3 | -17 ± 3 | addition |

Start: C#N.C=CCC(=O)F

| product | barrier (kJ/mol) | reaction energy (kJ/mol) | kind |
|---|---|---|---|
| C=NC/C=C/C(=O)F | 178 ± 2 | -15 ± 2 | addition |
| C=C/C=C(\F)OC=N | 182 ± 2 | 55 ± 2 | addition |
| C=NC/C=C\C(=O)F | 187 ± 2 | -9 ± 2 | addition |

Start: C#N.O=C(F)CCl

| product | barrier (kJ/mol) | reaction energy (kJ/mol) | kind |
|---|---|---|---|
| N=CO/C(F)=C\Cl | 187 ± 2 | 71 ± 2 | addition |
| O=C(CCl)/N=C\F | 206 ± 2 | -15 ± 2 |  |
| F.[C-]#[N+]C(=O)CCl | 220 ± 2 | 86 ± 2 |  |
| [C-]#[N+]C(O)(F)CCl | 261 ± 2 | 49 ± 2 | addition |
| C=NO/C(F)=C/Cl | 280 ± 2 | 220 ± 2 | addition |

Start: C#N.N#Cc1ccc(CC(=O)F)cc1

| product | barrier (kJ/mol) | reaction energy (kJ/mol) | kind |
|---|---|---|---|
| N#Cc1ccc(/C=C(\F)OC=N)cc1 | 176 ± 4 | 56 ± 4 | addition |
| N#CC1=C[C@@H]2N=C[C@H]1C=C2CC(=O)F | 187 ± 4 | 85 ± 4 | [4+2] cycloaddition |
| N#C[C@]12C=C[C@](CC(=O)F)(C=C1)C=N2 | 203 ± 4 | 120 ± 4 | [4+2] cycloaddition |
| N#CC1=CC(C#N)C(CC(=O)F)=CC1 | 242 ± 4 | 25 ± 4 | addition |
| N#C[C@H]1C=C[C@@](C#N)(CC(=O)F)C=C1 | 252 ± 4 | 59 ± 4 | addition |
| O=C(F)CC1=CC2N=CN=C=C2C=C1 | 268 ± 4 | 244 ± 4 | [4+2] cycloaddition |
| N#CC1C=C(CC(=O)F)C=CC1=C=N | 325 ± 4 | 126 ± 4 | addition |

Start: C#N.O=C(F)CC(F)(F)F

| product | barrier (kJ/mol) | reaction energy (kJ/mol) | kind |
|---|---|---|---|
| N=CO/C(F)=C/C(F)(F)F | 185 ± 3 | 78 ± 3 | addition |
| N=CO/C(F)=C\C(F)(F)F | 187 ± 3 | 83 ± 3 | addition |
| O=C(CC(F)(F)F)/N=C\F | 210 ± 3 | -11 ± 3 |  |
| F.[C-]#[N+]C(=O)CC(F)(F)F | 227 ± 3 | 90 ± 3 |  |

Start: F.O=C(F)C[N+](=O)[O-]

| product | barrier (kJ/mol) | reaction energy (kJ/mol) | kind |
|---|---|---|---|
| F.O=C(F)/C=[N+](/[O-])O | 128 ± 2 | 42 ± 2 |  |
| O=[N+]([O-])CC(O)(F)F | 161 ± 2 | -32 ± 2 | addition |
| O=C(F)C[N+](=O)O.[F-] | 177 ± 2 | 167 ± 2 | hydrogen transfer between molecules |
| O=C(F)CF.O=NO | 270 ± 2 | 9 ± 2 |  |

Start: C#CCC(=O)F.F

| product | barrier (kJ/mol) | reaction energy (kJ/mol) | kind |
|---|---|---|---|
| C#CCC(O)(F)F | 162 ± 2 | -28 ± 2 | addition |
| C=C(F)CC(=O)F | 207 ± 2 | -116 ± 2 | addition |
| O=C(F)C/C=C/F | 222 ± 2 | -107 ± 2 | addition |

Start: C#CCCC(=O)F.F

| product | barrier (kJ/mol) | reaction energy (kJ/mol) | kind |
|---|---|---|---|
| C#CCCC(O)(F)F | 163 ± 2 | -24 ± 2 | addition |
| C=C(F)CCC(=O)F | 201 ± 2 | -115 ± 2 | addition |
| O=C(F)CC/C=C/F | 224 ± 2 | -99 ± 2 | addition |

Start: CC(=O)F.F

| product | barrier (kJ/mol) | reaction energy (kJ/mol) | kind |
|---|---|---|---|
| CC(O)(F)F | 159 ± 2 | -25 ± 1 | addition |
| C.O=C(F)F | 338 ± 2 | 31 ± 1 |  |
| CF.O[C]F | 465 ± 2 | 277 ± 2 |  |

Start: CC(=O)OCC(=O)F.F

| product | barrier (kJ/mol) | reaction energy (kJ/mol) | kind |
|---|---|---|---|
| CC1(O)OCC(F)(F)O1 | 138 ± 3 | 11 ± 3 |  |
| CC(O)(F)OCC(=O)F | 150 ± 3 | 3 ± 3 | addition |
| CC(=O)F.O=C(F)CO | 160 ± 3 | 29 ± 3 |  |
| CC(=O)OCC(O)(F)F | 170 ± 3 | -21 ± 3 | addition |

Start: CC(C)(C)CC(=O)F.F

| product | barrier (kJ/mol) | reaction energy (kJ/mol) | kind |
|---|---|---|---|
| CC(C)(C)CC(O)(F)F | 165 ± 3 | -15 ± 3 | addition |
| CC(C)(C)C.O=C(F)F | 337 ± 3 | 37 ± 3 |  |
| CC(C)(C)CF.O[C]F | 433 ± 3 | 259 ± 3 |  |